Calculated reaction path (electronic energies, gas phase; machine-learned potential, ±0.7 kcal/mol)

C#CS[C@H](N)[C@@H]1CO[C@]1(O)F → C#CS[C@H](N)[C@@H]1COC1=O.F (loss of hydrogen fluoride)

19
reactant, positions in Å
C -2.64 -2.37 0.59
C -2.37 -1.19 0.64
S -1.99 0.45 0.71
C -0.15 0.34 1.04
N 0.38 1.60 1.45
C 0.52 -0.24 -0.18
C 2.05 -0.17 -0.32
O 1.91 0.43 -1.65
C 0.54 0.56 -1.50
O -0.11 0.09 -2.60
F 0.19 1.89 -1.33
H -2.90 -3.40 0.55
H -0.06 -0.37 1.86
H -0.04 1.91 2.31
H 0.27 2.31 0.74
H 0.14 -1.23 -0.38
H 2.58 -1.12 -0.39
H 2.54 0.52 0.37
H -1.04 0.31 -2.50

19
transition state, 28.9 kcal/mol above the reactant
C -2.50 -2.60 0.73
C -2.32 -1.40 0.67
S -2.04 0.26 0.57
C -0.21 0.25 0.96
N 0.28 1.52 1.37
C 0.53 -0.32 -0.22
C 2.05 -0.16 -0.33
O 1.87 0.30 -1.73
C 0.58 0.33 -1.59
O -0.21 0.45 -2.59
F -0.12 2.18 -1.17
H -2.68 -3.64 0.79
H -0.12 -0.46 1.79
H -0.17 1.83 2.22
H 0.13 2.20 0.62
H 0.22 -1.36 -0.38
H 2.66 -1.06 -0.32
H 2.46 0.65 0.27
H -0.61 1.35 -2.24

19
product, -11.7 kcal/mol relative to the reactant
C -2.25 -2.73 0.99
C -2.15 -1.53 0.87
S -1.99 0.13 0.67
C -0.14 0.26 0.84
N 0.29 1.62 0.94
C 0.54 -0.46 -0.30
C 2.08 -0.55 -0.28
O 2.13 0.14 -1.58
C 0.80 0.33 -1.58
O 0.17 0.96 -2.38
F -1.42 2.77 -1.37
H -2.37 -3.78 1.11
H 0.10 -0.26 1.77
H 0.02 2.03 1.82
H -0.11 2.20 0.21
H 0.06 -1.41 -0.51
H 2.51 -1.55 -0.36
H 2.56 0.05 0.47
H -1.01 2.11 -1.89

Bond lengths, start to saddle to product (Å; atoms in order): C9–F11 1.39, 2.03, 3.30; O10–H19 0.96, 1.05, 1.72; F11–H19 2.32, 1.44, 0.94


CC/C(Br)=C(\CN)C(C)O → C=C(/C(Br)=C/C)C(C)O.N (loss of ammonia)

24
reactant, positions in Å
C 1.68 0.64 2.41
C 1.52 1.25 1.02
C 0.13 1.10 0.48
Br -1.11 2.25 1.38
C -0.28 0.27 -0.48
C 0.72 -0.65 -1.16
N 1.19 -1.69 -0.23
C -1.70 0.15 -0.97
C -2.27 -1.24 -0.74
O -1.76 0.38 -2.38
H 0.98 1.09 3.11
H 2.69 0.81 2.78
H 1.50 -0.43 2.37
H 2.21 0.75 0.33
H 1.77 2.31 1.04
H 1.59 -0.08 -1.48
H 0.25 -1.05 -2.06
H 0.40 -2.22 0.11
H 1.79 -2.34 -0.72
H -2.32 0.88 -0.46
H -1.68 -1.99 -1.26
H -2.28 -1.47 0.32
H -3.29 -1.28 -1.12
H -1.50 1.29 -2.54

24
transition state, 51.3 kcal/mol above the reactant
C 1.80 1.47 2.50
C 1.39 0.91 1.17
C 0.12 0.87 0.66
Br -1.25 1.44 1.89
C -0.32 0.38 -0.59
C 0.69 -0.35 -1.32
N 1.17 -1.62 -0.40
C -1.75 0.12 -0.97
C -2.25 -1.29 -0.69
O -1.94 0.31 -2.38
H 1.53 2.52 2.62
H 2.87 1.39 2.63
H 1.33 0.93 3.33
H 1.34 -1.14 0.51
H 2.19 0.76 0.45
H 1.64 0.15 -1.49
H 0.32 -0.80 -2.24
H 0.39 -2.26 -0.31
H 2.01 -2.11 -0.70
H -2.38 0.82 -0.43
H -1.66 -2.02 -1.25
H -2.19 -1.50 0.37
H -3.29 -1.40 -1.02
H -1.55 1.16 -2.59

24
product, 8.7 kcal/mol relative to the reactant
C 1.57 1.19 2.58
C 1.08 0.75 1.25
C 0.00 1.18 0.59
Br -1.16 2.48 1.37
C -0.41 0.72 -0.75
C 0.46 0.76 -1.77
N 1.83 -2.27 -0.37
C -1.80 0.15 -0.90
C -1.92 -1.19 -0.19
O -2.15 -0.08 -2.25
H 1.05 2.07 2.94
H 2.64 1.41 2.54
H 1.43 0.39 3.32
H 1.09 -2.72 0.15
H 1.65 -0.03 0.74
H 1.44 1.19 -1.64
H 0.18 0.37 -2.74
H 1.38 -1.72 -1.09
H 2.36 -2.99 -0.83
H -2.50 0.85 -0.44
H -1.27 -1.92 -0.67
H -1.64 -1.09 0.86
H -2.95 -1.55 -0.25
H -2.18 0.77 -2.70

Bond lengths, start to saddle to product (Å; atoms in order): C2–H14 1.09, 2.15, 3.64; C6–N7 1.47, 1.64, 3.61; N7–H14 2.70, 1.04, 1.01